Isomers by computed energy, kcal/mol (gas phase, no zero-point energy; best shapes found)

C[BH-](C)/[NH+]=C/c1cccs1  0.0
C[BH-](C)[NH+]=C=C1C=CCS1  37.1 ± 0.7
C=C=CC(=S)/C=[NH+]/[BH-](C)C  47.8 ± 0.7
C[BH-](C)/[NH+]=C/C#CCC=S  56.0 ± 0.7

CC(=O)[C@H]1C(=O)O[C@@H]1C  0.0
CC(=O)C(=C=O)C(C)O  10.0 ± 0.4
C[C@H]1O[C@](C)(O)C1=C=O  33.4 ± 0.4
CC(O)/C(C=O)=C1/CO1  47.2 ± 0.4

CC(=O)N/C=C\O  0.0
CC(=O)N1CC1O  23.3 ± 0.5
CC(=O)NC[C]O  48.5 ± 0.5
C/C(O)=N\C[C]O  58.0 ± 0.5
C=C(O)NC[C]O  72.2 ± 0.5

CC1C=C(S)C=C(N=O)C1=O  0.0
C/C=C/C(=S)CC(=C=O)N=O  15.0 ± 2.1
C/C=C/C(S)=C\C(=C=O)N=O  16.5 ± 2.1
CC=C=C(S)/C=C(\C=O)N=O  39.4 ± 2.1

COC[SiH](C)F  0.0
CO[SiH2]C(C)F  24.6 ± 0.4
COC(F)[SiH2]C  48.4 ± 0.4

O=C=CCON=C=S  0.0
C=CC(=O)C(=S)N=O  11.4 ± 2.1
O=C1C=C[NH+]([O-])C1=S  13.2 ± 2.1
O=NC1=[S+]CC=C1[O-]  17.5 ± 2.1
C=C=C(O)C(=S)N=O  26.5 ± 2.1

[O-][n+]1cc(Br)cs1  0.0
BrC1=CSON=C1  11.2 ± 0.5
O/N=C1/SC=C1Br  13.9 ± 0.5
O=N/C=C(/Br)C=S  23.3 ± 2.1
O=N/C=C(\Br)C=S  24.7 ± 2.1
O=NC1SC=C1Br  28.1 ± 0.5
Br[C@]12C=[S+][C@H]1[N-]O2  61.8 ± 2.1

C/C(=C\[SiH3])C(F)Cl  0.0
CC([SiH3])/C=C(/F)Cl  4.7 ± 0.5
C[C@H]1[C@H]([SiH3])[C@]1(F)Cl  9.4 ± 0.5

C/N=C(\C)CCCC(N)=O  0.0
CNC1(C)CCCC(=N)O1  8.2 ± 0.7
CNC1(C)CCC=C(N)O1  12.7 ± 0.7
C/N=C(\C)CC/C=C(/N)O  18.7 ± 0.7
CC/C=C(/N)O/C(C)=N\C  29.2 ± 0.7

C/C(CC=N)=[P+]([O-])\C(C)=C\Cl  0.0
C[C@H]1[C@H](Cl)C[C@@]23C[C@@H]2NOP13  16.3 ± 0.8
C[C@H]1[C@H](Cl)N2OP1[C@]1(C)C[C@H]21  16.9 ± 0.8
C/C(=C\Cl)P1ON[C@H]2C[C@]21C  28.7 ± 0.8
C[C@@]12C[C@@H]1N1OP2[C@@]1(C)CCl  41.3 ± 0.8
C/C(CCl)=[P+]1\O[N-][C@H]2C[C@]21C  66.3 ± 2.1